Calculated reactions (gas phase, no zero-point energy; relative to the pair in contact; machine-learned potential, ±2 kJ/mol)

# COC(=O)CC#N.[Cl-]

| product | barrier (kJ/mol) | kind |
|---|---|---|
| CO/C([O-])=C\C#N.Cl | 83 | hydrogen transfer between molecules |
| COC(=O)CCl.[C-]#N | 194 | substitution at carbon |
| CCl.N#CCC(=O)[O-] | 263 | substitution at carbon |

# CC#CCC#N.[Cl-]

| product | barrier (kJ/mol) | kind |
|---|---|---|
| CC#CC=C=N.[Cl-] | 129 | hydrogen shift, carried by another molecule |
| CC#CCCl.[C-]#N | 205 | substitution at carbon |
| N#CCCl.[C-]#CC | 270 | substitution at carbon |
| CC#CCl.[CH2-]C#N | 307 | substitution at carbon |